Calculated reactions, lowest barriers found (electronic energies, gas phase; products apart; closed-shell steps only)

From C[C@H]1CSCP1[C@@H](F)CO
* CC1CSCP1/C=C/O.F, activation energy 60 ± 1 kcal/mol, reaction energy 4 ± 1 kcal/mol
* C=C(F)P1CSCC1C.O, activation energy 70 ± 1 kcal/mol, reaction energy 10 ± 1 kcal/mol

From CCC(C)(CNC)OC=S
* CC/C(C)=C/NC.O=CS, activation energy 38 ± 1 kcal/mol, reaction energy 10 ± 1 kcal/mol
* C=C(CC)CNC.O=CS, activation energy 40 ± 1 kcal/mol, reaction energy 15 ± 1 kcal/mol
* CCC(C)CNC.O=C=S, activation energy 66 ± 2 kcal/mol, reaction energy -20 ± 1 kcal/mol
* CNCC(C)(O)CCC=S, activation energy 95 ± 1 kcal/mol, reaction energy 1 ± 1 kcal/mol